Easiest reactions found, calculated (gas phase, electronic energies; relative to the pair in contact; from a machine-learned potential, ±0.5 kcal/mol)

Start: C=[SH+].N#N
  CS[N+]#N   Ea = 48 kcal/mol   energy change 24 kcal/mol  (addition)
  C=[N+]=NS   Ea = 87 kcal/mol   energy change 51 kcal/mol